Isomers, calculated energies in eV (gas phase, electronic energies; best shapes found; from a machine-learned potential, ±0.03 eV)

isomer,energy
O=C1N=CC=C1C1CC1,0.00
N#CC[C@@H]1C(=O)[C@H]2C[C@@H]12,0.09
N#CCC(=C=O)C1CC1,0.26
O=C=C1C[C]NC12CC2,1.94